Calculated reactions (electronic energies, gas phase; closed-shell steps only)

reaction, barrier (kcal/mol)
CC#CCC(=S)Oc1ccccc1>>CC#C/C=C(\S)Oc1ccccc1,60.5 ± 0.9
CC#CCC(=S)Oc1ccccc1>>CC1=C=CC(Oc2ccccc2)S1,62.4 ± 0.9
CC#CCC(=S)Oc1ccccc1>>CC1=C=CC(=S)O[C@H]2C=CC=C[C@H]12,66.5 ± 0.9
CC#CCC(=S)Oc1ccccc1>>CC#CC=C=S.Oc1ccccc1,70.5 ± 1.0
CC#CCC(=S)Oc1ccccc1>>CC#CC=C=S.O=C1C=CC=CC1,72.1 ± 0.9
CC#CCC(=S)Oc1ccccc1>>CC1=C2CC(=S)OC3=C[C@H]2C=C[C@@H]31,94.9 ± 0.9
CC#CCC(=S)Oc1ccccc1>>CC#C[C@H]1C(=S)OC2=CCC=C[C@@H]21,98.6 ± 2.2
COc1ccc(C(=S)CCl)cc1>>C=O.S=C(CCl)c1ccccc1,104.5 ± 0.9